Easiest reactions found, calculated (gas phase, electronic energies; reactants and products apart; closed-shell steps only)

Start: FC#C[C-]1C2O[S+]12
* O=CC(=S)C#CF, energy change -1.09 ± 0.02 eV, barrier 1.02 ± 0.09 eV

---

Start: CO[C@@H](N)/C(CN)=C1\N[C@@H]1C
* CCN=C=C(CN)C(N)OC, energy change -0.47 ± 0.03 eV, barrier 2.51 ± 0.03 eV

---

Start: C/C=N/C(C)/C(C)=C/Br
* C/C=C(\C)CBr.CC#N, energy change -0.07 ± 0.03 eV, barrier 2.00 ± 0.03 eV
* C/C=C(/C)CBr.CC#N, energy change -0.06 ± 0.03 eV, barrier 2.05 ± 0.03 eV
* C=C1[C@@H](C)N[C@@H](C)[C@H]1Br, energy change -0.47 ± 0.03 eV, barrier 2.61 ± 0.03 eV
* C=C1[C@@H](Br)[C@@H](C)N[C@@H]1C, energy change -0.45 ± 0.03 eV, barrier 2.67 ± 0.03 eV
* C=CNC(C)/C(C)=C/Br, energy change +0.26 ± 0.03 eV, barrier 3.00 ± 0.03 eV
* CC1=N[C@@H](C)[C@@H](Br)[C@H]1C, energy change -0.96 ± 0.03 eV, barrier 3.11 ± 0.03 eV
* C/C=N/CC.C=C=CBr, energy change +1.81 ± 0.03 eV, barrier 3.13 ± 0.03 eV

---

Start: CN(C)C12N=S1O2.N[C@@]12CN[C@@H]1N2
* CNC.NC12CN(C34N=S3O4)C1N2, energy change +0.21 ± 0.04 eV, barrier 2.25 ± 0.04 eV